Computed activation energies (gas phase, no zero-point energy; from a machine-learned potential)

reactant: BrC/C=C/C1CC1
product: C=CC(Br)C1CC1
barrier: 49 ± 2 kcal/mol

reactant: BrC/C=C/C1CC1
product: Br.C=CC=C1CC1
barrier: 57 ± 1 kcal/mol

reactant: BrC/C=C/C1CC1
product: C=CC/C=C/CBr
barrier: 61 ± 2 kcal/mol

reactant: BrC/C=C/C1CC1
product: C=C/C=C\CCBr
barrier: 62 ± 2 kcal/mol

reactant: BrC/C=C/C1CC1
product: C=C(C)/C=C/CBr
barrier: 71 ± 2 kcal/mol

reactant: BrC/C=C/C1CC1
product: Br[C@@H]1C[C@H]1C1CC1
barrier: 80 ± 2 kcal/mol

reactant: BrC/C=C/C1CC1
product: CC/C=C/C=C\Br
barrier: 86 ± 1 kcal/mol

---

reactant: Br/C=C\CBr
product: C=CC(Br)Br
barrier: 49 ± 2 kcal/mol

reactant: Br/C=C\CBr
product: Br[C@@H]1C[C@@H]1Br
barrier: 60 ± 2 kcal/mol

reactant: Br/C=C\CBr
product: BrC[C-]1C[Br+]1
barrier: 73 ± 1 kcal/mol

reactant: Br/C=C\CBr
product: Br.BrC1C=C1
barrier: 90 ± 1 kcal/mol

reactant: Br/C=C\CBr
product: C=C(Br)CBr
barrier: 92 ± 1 kcal/mol

---

reactant: CNC1=C(C)C(=S)C1
product: C=C(NC)C(C)=C=S
barrier: 31 ± 1 kcal/mol

reactant: CNC1=C(C)C(=S)C1
product: C/N=C1\CC(S)=C1C
barrier: 67 ± 1 kcal/mol

reactant: CNC1=C(C)C(=S)C1
product: CNC1=C(C)C(S)=C1
barrier: 75 ± 1 kcal/mol

reactant: CNC1=C(C)C(=S)C1
product: CN=C=C(C)C(C)=S
barrier: 85 ± 1 kcal/mol